Isomers, calculated energies in kcal/mol (electronic energies, gas phase; best shapes found; machine-learned potential, ±0.6 kcal/mol)

isomer,energy
CC(C)(C)C(N)C=O,0.0
CC(C)(C)C(O)C=N,1.8
CC(C)(C)/C(O)=C\N,10.0
CC(C)(C)[C@H]1O[C@@H]1N,13.6
CC(C)(C)[C@H]1O[C@H]1N,16.7

isomer,energy
C=C/C(CCCC)=C(\C)O,0.0
C=C(O)/C(=C\C)CCCC,2.9
CCCCC1(CC)CC1=O,16.2

isomer,energy
CC(F)/C(Br)=C1\C=CCS1,0.0
C/C=C(\Br)C1(F)C=CCS1,6.6
CC[C@]1(Br)[C@@H]2C=CS[C@@]21F,17.9
C=C/C(Br)=C(F)\C=C/CS,25.6
C[C@H]1[C@H]2CS[C@]3(F)[C@H]2[C@]13Br,26.9

isomer,energy
NC(=S)C(Cl)(/C=N/S)OCCl,0.0
NC(=S)C(Cl)(/C=[NH+]/[S-])OCCl,7.5
S=C1N[C@H](NS)[C@]1(Cl)OCCl,9.2
N=C1S[C@H](NS)[C@]1(Cl)OCCl,9.7
N=C(S)C(Cl)(/C=N/S)OCCl,13.6

isomer,energy
C/C=C(/C)C(=P)CC,0.0
C=C[C@]1(C)P[C@H]1CC,1.3
C=C/C(C)=C(\P)CC,2.1
C/C=C(\C)C1(P)CC1,8.9

isomer,energy
C[C@H]1C[C@H](CN)C(=O)O1,0.0
C=CCC(CN)C(=O)O,12.5
C[C@H](O)C[C@@H]1CNC1=O,17.5
CC(=O)CC(C=O)CN,19.7
CC1CC(CN)=C(O)O1,21.7
C[C@H]1C[C@@H]2CN[C@]2(O)O1,25.4
CC(O)CC(=C=O)CN,36.0